Easiest reactions found, calculated (gas phase, electronic energies; products apart; closed-shell steps only; from a machine-learned potential, ±0.6 kcal/mol)

reaction, reaction energy, barrier (kcal/mol)
C=C(C)C(BC)C#CC>>C=C=C.CBC=C=CC  33.3  65.6